Easiest reactions found, calculated (gas phase, electronic energies; relative to separate molecules; products apart, ions in contact; closed-shell steps only; from a machine-learned potential)

# C/C=C(/OC)C(C)=C=O

| product | reaction energy (kcal/mol) | barrier (kcal/mol) |
|---|---|---|
| COC1=C(C)C(=O)CC1 | -30.4 ± 0.4 | 70.0 ± 0.4 |


# C[Si](C)(C)CC(=O)OC(=O)CF

| product | reaction energy (kcal/mol) | barrier (kcal/mol) |
|---|---|---|
| C[Si](C)(C)/C=C(\O)OC(=O)CF | +18.0 ± 0.8 | 71.5 ± 0.8 |
| C[Si](C)(CC(=O)O)CC(=O)CF | -4.0 ± 0.8 | 77.0 ± 0.8 |
| C[Si](C)(C)CC(=O)O/C(O)=C\F | +17.8 ± 0.8 | 78.5 ± 0.8 |
| C[Si](C)(C)CC(=O)OCF.[C-]#[O+] | +7.3 ± 0.8 | 86.7 ± 0.9 |


# NC1=C(O)C1Cl

| product | reaction energy (kcal/mol) | barrier (kcal/mol) |
|---|---|---|
| Cl.NC1=CC1=O | -4.4 ± 0.4 | 10.7 ± 0.4 |
| [Cl-].[NH2+]=C1C=C1O | +5.1 ± 0.4 | 11.7 ± 0.4 |
| NC(=C=O)CCl | -27.5 ± 0.4 | 66.6 ± 0.5 |
| NC1=C(Cl)C1=O.[H][H] | +14.8 ± 0.5 | 73.5 ± 0.5 |


# COCCC(=O)OC(=O)CC=O

| product | reaction energy (kcal/mol) | barrier (kcal/mol) |
|---|---|---|
| COCCC(=O)OC(=O)/C=C/O | +2.4 ± 0.5 | 61.6 ± 0.5 |
| COCCC(=O)OC(=O)/C=C\O | -3.2 ± 0.5 | 64.6 ± 0.5 |
| COCCOC(=O)CC=O.[C-]#[O+] | +12.2 ± 0.5 | 92.7 ± 0.5 |


# N#CC(=O)CS.SC1(Cl)CO1

| product | reaction energy (kcal/mol) | barrier (kcal/mol) |
|---|---|---|
| N#C[C@](O)(CS)S[C@@]1(Cl)CO1 | -15.1 ± 0.8 | 35.3 ± 0.8 |


# OCB1CC1

| product | reaction energy (kcal/mol) | barrier (kcal/mol) |
|---|---|---|
| CCB1CO1 | -39.3 ± 0.3 | 28.4 ± 0.4 |
| C=CBCO | -11.2 ± 0.3 | 40.0 ± 0.4 |


# O=C(CBr)OC(=O)CC(F)F

| product | reaction energy (kcal/mol) | barrier (kcal/mol) |
|---|---|---|
| O=C(O)CBr.O=C=CC(F)F | +26.0 ± 0.8 | 38.8 ± 0.8 |
| O=C(O)CC(F)F.O=C=CBr | +28.4 ± 0.8 | 41.6 ± 0.8 |
| F.O=C(/C=C/F)OC(=O)CBr | +19.4 ± 0.8 | 64.9 ± 0.8 |
| O=C(CBr)O/C(O)=C/C(F)F | +16.9 ± 0.8 | 77.3 ± 0.8 |


# CC1=CC1C.SC1=COC1

| product | reaction energy (kcal/mol) | barrier (kcal/mol) |
|---|---|---|
| C[C@H]1C[C@@]1(C)[C@@H]1OCC1=S | -56.5 ± 0.7 | 14.5 ± 0.7 |